[1,4] hydrogen shift: 12 computed examples (gas phase, no zero-point energy; closed-shell steps only)

(reaction energy, barrier; kcal/mol)
C#CC(Cl)C(=C)NO → C#CC(Cl)/C(C)=[NH+]/[O-]: -5 ± 1, 31 ± 1
CC1=CC(N=O)=[PH]=N1 → CC1=C/C(=N/O)P=N1: -14 ± 1, 31 ± 1
C=CC(=O)C(N)N → C/C=C(/[O-])C(N)=[NH2+]: +8 ± 1, 57 ± 1
O=C1C[SiH2]CO1 → OC1=[O+]C[SiH-]C1: +48 ± 1, 79 ± 1
C=C1O[SiH](N)CN=C1CO → CC1=C(CO)[N-]C[Si](=[NH2+])O1: +36 ± 1, 68 ± 1
NC(=S)C(=O)S → [NH2+]=C(S)C(=O)[S-]: +22 ± 1, 35 ± 1
CC1=C(SN)SC1 → CC1CSC1=S=N: +19 ± 1, 52 ± 1
C=C(O)C1C=C(SS)C1 → C=C(O)C1CC(=S=S)C1: +1 ± 1, 57 ± 1
C#C/C(S)=C(/N)CN → C=C=C([S-])C(=[NH2+])CN: +7 ± 1, 55 ± 1
C=C(C)C(=C)[O-] → [CH-]=C(C)C(C)=O: +24 ± 1, 44 ± 1
C=NC(=C)C(=O)C(C)F → C=[NH+]C(=C)/C([O-])=C(/C)F: +46 ± 2, 55 ± 1
C=NC(=C)C(C)=S → C=[NH+]C(=C)C(=C)[S-]: +41 ± 2, 48 ± 1